[R]NC(=S)N[Si](C)(C)C ([1,3] hydrogen shift): calculated barriers for 8 substituents R (gas phase, no zero-point energy; closed-shell steps only; lowest routes found; ±0.04 eV)

R = 4-chlorophenyl: C[Si](C)(C)NC(=S)Nc1ccc(Cl)cc1 → C[Si](C)(C)[NH2+]/C([S-])=N/c1ccc(Cl)cc1

| R | barrier (eV) | reaction energy (eV) |
|---|---|---|
| 4-chlorophenyl | 1.92 | 1.03 |
| phenyl | 2.07 | 1.21 |
| fluoro | 2.12 | 1.04 |
| fluoromethyl | 2.15 | 1.21 |
| trifluoromethyl | 2.17 | 1.09 |
| H | 2.19 | 1.26 |
| phenoxy | 2.21 | 1.11 |
| acetyl | 2.60 | 1.59 |